Calculated reaction energies (electronic energies, gas phase; products apart; closed-shell steps only; ±2 kJ/mol)

CC(C)(C)[C@@H:2]1[C@@H:1]2[C@H:3]1[C@@H:4]2C1CC1>>CC(C)(C)/[CH:2]=[CH:3]/[CH:1]=[CH:4]\C1CC1
broken C1-C2, C3-C4
ΔE = -115 kJ/mol

CC(C)(C)[C@@H:2]1[C@H:1]2[C@@H](C3CC3)[C@H:3]21>>CC(C)(C)[C:2]1=[CH:1]C(C2CC2)[CH2:3]1
broken C1-C3, C2-H4; formed C3-H4
ΔE = -84 kJ/mol

c1csc([C@H]2[C@H]3[C@@H:1]2[C@H:2]3[NH2:3])c1>>c1csc([C@H]2[C@H]([CH:2]=[NH:3])[CH2:1]2)c1
broken C1-C2, N3-H4; formed C1-H4
ΔE = -108 kJ/mol

N[C@H]1[C@@H]2[C@H:1]1[C@H:2]2[c:3]1cccs1>>N[C@H]1[C@@H]2[C:1]1=[CH:2]2.c1cs[cH:3]c1
broken C1-H4, C2-C3; formed C3-H4
ΔE = 244 kJ/mol

C=CC[C@H:4]1[C@H:1]2[C@H:2](C(=C)C)[C@H:3]21>>C=CC/[CH:4]=[CH:3]/[CH:1]=[CH:2]\C(=C)C
broken C1-C4, C2-C3
ΔE = -123 kJ/mol

CP(C)[C@@H]1[C@H]2[C@@H:1]([NH2:3])[C@@H:2]12>>CP(C)[C@@H]1[C@@H]([CH:1]=[NH:3])[CH2:2]1
broken C1-C2, N3-H4; formed C2-H4
ΔE = -108 kJ/mol

CP(C)[C@@H:4]1[C@H:1]2[C@@H:2](N)[C@H:3]21>>CP(C)/[CH:4]=[CH:1]/[CH:3]=[CH:2]/N
broken C1-C2, C3-C4
ΔE = -140 kJ/mol

CP(C)[C@@H]1[C@H:1]2[C@@H:2](N)[C@@H:3]12>>CP(C)C1/[C:1](=[CH:2]\N)[CH2:3]1
broken C1-H4, C2-C3; formed C3-H4
ΔE = -52 kJ/mol